Calculated reactions, lowest barriers found (electronic energies, gas phase; products apart, ions in contact; closed-shell steps only)

Reactions of CP1COC1
- C=O.C=PC: energy change 55 ± 1 kJ/mol; Ea = 235 ± 8 kJ/mol
- C=PCOC: energy change 32 ± 1 kJ/mol; Ea = 235 ± 8 kJ/mol
- C=P(=C)CO: energy change 117 ± 1 kJ/mol; Ea = 378 ± 8 kJ/mol

Reactions of CCC(O)CC=C=NF
- C=CC#N.CCC=O.F: energy change -185 ± 3 kJ/mol; Ea = 81 ± 3 kJ/mol
- CC[C@H](O)C[C@@H](F)C#N: energy change -285 ± 3 kJ/mol; Ea = 120 ± 9 kJ/mol
- C=C/C=N/F.CCC=O: energy change -12 ± 3 kJ/mol; Ea = 181 ± 3 kJ/mol
- CCC1CC/C(=N/F)O1: energy change -144 ± 3 kJ/mol; Ea = 254 ± 3 kJ/mol

Reactions of C=C(OC)C1COCC1=O
- CO/C(C)=C/COC=C=O: energy change 131 ± 2 kJ/mol; Ea = 257 ± 2 kJ/mol
- C=C(OC)C1=C([O-])C[OH+]C1: energy change 257 ± 2 kJ/mol; Ea = 297 ± 2 kJ/mol
- COC1=C2COCC2OC1: energy change 61 ± 2 kJ/mol; Ea = 330 ± 2 kJ/mol
- C=C(OC)C1COC=C1O: energy change 53 ± 2 kJ/mol; Ea = 334 ± 2 kJ/mol
- C=C(/C=C/OCC=O)OC: energy change 73 ± 2 kJ/mol; Ea = 347 ± 2 kJ/mol

Reactions of C=C=CC(=N)CC
- C#C/C=C(\N)CC: energy change -3 ± 2 kJ/mol; Ea = 182 ± 2 kJ/mol
- C#CC.CCC#N: energy change 32 ± 2 kJ/mol; Ea = 186 ± 2 kJ/mol
- CCC1=NC(C)=C1: energy change 109 ± 2 kJ/mol; Ea = 415 ± 2 kJ/mol
- C=C=CC#N.CC: energy change 42 ± 2 kJ/mol; Ea = 433 ± 2 kJ/mol

Reactions of C/N=N/N(C)PC
- CN=[N-].C[N+]#[PH]C: energy change 179 ± 9 kJ/mol; Ea = 196 ± 9 kJ/mol
- C[N-]N/[N+](C)=P/C: energy change 170 ± 9 kJ/mol; Ea = 204 ± 2 kJ/mol
- C/N=N\NC.C=P: energy change 142 ± 2 kJ/mol; Ea = 252 ± 2 kJ/mol
- C/N=N/NC.C=P: energy change 138 ± 2 kJ/mol; Ea = 276 ± 2 kJ/mol
- C=NNN(C)PC: energy change 70 ± 2 kJ/mol; Ea = 299 ± 2 kJ/mol

Reactions of CC(CN)([SiH2]Cl)C(=O)Cl
- CC1([SiH2]Cl)CNC1=O.Cl: energy change 50 ± 3 kJ/mol; Ea = 93 ± 3 kJ/mol
- CC(=C=O)CN.Cl[SiH2]Cl: energy change 28 ± 3 kJ/mol; Ea = 120 ± 3 kJ/mol
- C/C([SiH2]Cl)=C(\O)Cl.C=N: energy change 165 ± 3 kJ/mol; Ea = 176 ± 3 kJ/mol
- C[C@]1([SiH2]Cl)CN[C@]1(O)Cl: energy change 78 ± 3 kJ/mol; Ea = 233 ± 3 kJ/mol